Computed reactions and their energies (electronic energies, gas phase; reactants and products apart; from a machine-learned potential, ±0.6 kcal/mol)

Reactions of O=[O+][O-].[N-]=[N+]=NC(=O)CC1CCC1

| product | reaction energy (kcal/mol) |
|---|---|
| [N-]=[N+]=NOOOC(=O)CC1CCC1 | -9 |

Reactions of C=C(C)CC(=O)N=[N+]=[N-].Oc1ccccc1

| product | reaction energy (kcal/mol) |
|---|---|
| C=C(C)CC(=O)N1N=N[C@@H]2C=CC(O)=C[C@@H]21 | +3 |

Reactions of COCC(=O)N=[N+]=[N-].P

| product | reaction energy (kcal/mol) |
|---|---|
| COCC(=O)/N=N/N=[PH3] | +15 |
| COCC(=O)NP.N#N | -82 |

Reactions of P.[N-]=[N+]=NC(=O)CCN

| product | reaction energy (kcal/mol) |
|---|---|
| NCCC(=O)/N=N/N=[PH3] | +15 |